Calculated start, saddle point and product (electronic energies, gas phase; ±0.7 kcal/mol)

NS(=O)(=O)Cc1ccco1 → N=S(=O)(O)Cc1ccco1 ([1,3] hydrogen shift)

17
reactant, positions in Å
C -0.7 0.7 0.9
S -1.0 1.7 -0.5
O -1.6 3.0 -0.1
O -1.7 0.9 -1.5
N 0.5 2.0 -1.1
C -0.1 -0.6 0.6
C 1.2 -0.9 0.5
C 1.2 -2.3 0.2
C -0.1 -2.7 0.1
O -0.9 -1.6 0.4
H -0.1 1.3 1.6
H -1.7 0.6 1.4
H 0.7 1.6 -1.9
H 0.6 3.0 -1.1
H 2.1 -0.3 0.6
H 2.1 -3.0 -0.0
H -0.6 -3.6 -0.1

17
transition state, 47.9 kcal/mol above the reactant
C -0.7 0.7 0.9
S -0.8 1.8 -0.5
O -1.6 2.9 -0.1
O -1.3 0.9 -1.6
N 0.6 2.0 -1.2
C -0.0 -0.5 0.7
C 1.3 -0.9 0.6
C 1.2 -2.3 0.2
C -0.1 -2.7 0.2
O -0.9 -1.6 0.4
H -0.2 1.3 1.7
H -1.7 0.6 1.3
H -0.2 1.3 -2.1
H 0.9 3.0 -1.1
H 2.1 -0.3 0.7
H 2.1 -2.9 0.1
H -0.6 -3.6 -0.1

17
product, 26.0 kcal/mol relative to the reactant
C -0.7 0.7 0.9
S -0.7 1.9 -0.5
O -1.6 2.9 -0.2
O -1.4 0.9 -1.6
N 0.7 2.1 -1.0
C -0.0 -0.5 0.6
C 1.3 -0.9 0.6
C 1.3 -2.3 0.2
C 0.0 -2.6 0.1
O -0.8 -1.6 0.4
H -0.3 1.3 1.7
H -1.8 0.6 1.1
H -0.8 0.9 -2.3
H 1.0 3.0 -0.7
H 2.1 -0.2 0.7
H 2.2 -2.9 0.1
H -0.5 -3.6 -0.1

Changing bonds at start, saddle and product (Å; atoms numbered as listed): N5-H13 1.01, 1.38, 2.28; O4-H13 2.51, 1.24, 0.97